Lowest calculated barriers found (gas phase, electronic energies; relative to separate molecules; products apart, ions in contact; closed-shell steps only)

Start: N[C@@H](O)C[C@H]1CO1
- N.O=CCC1CO1: barrier 40.0 ± 0.5 kcal/mol, reaction energy +13.1 ± 0.5 kcal/mol  (loss of ammonia)
- N=CCC1CO1.O: barrier 56.6 ± 0.5 kcal/mol, reaction energy +15.1 ± 0.5 kcal/mol  (loss of water)
- N/C=C/C1CO1.O: barrier 60.5 ± 0.5 kcal/mol, reaction energy +15.1 ± 0.5 kcal/mol  (loss of water)
- NC(O)CCC=O: barrier 62.7 ± 2.1 kcal/mol, reaction energy -21.1 ± 0.5 kcal/mol
- NC(O)/C=C/CO: barrier 64.4 ± 0.5 kcal/mol, reaction energy -7.2 ± 0.5 kcal/mol
- NC(O)/C=C\CO: barrier 65.9 ± 0.5 kcal/mol, reaction energy -5.4 ± 0.5 kcal/mol
- [NH3+][C@@H](O)[CH-][C@H]1CO1: barrier 67.1 ± 0.5 kcal/mol, reaction energy +59.3 ± 0.5 kcal/mol  ([1,3] hydrogen shift)
- CC1CO1.NC=O: barrier 74.9 ± 0.5 kcal/mol, reaction energy +1.1 ± 0.5 kcal/mol

* * *

Start: C=C(C)[C@@H]1C[C@H]1C(C)=O
- C=C(C)C/C=C/C(C)=O: barrier 56.8 ± 2.0 kcal/mol, reaction energy -4.2 ± 0.4 kcal/mol
- CC(=O)/C=C/C=C(C)C: barrier 58.0 ± 2.0 kcal/mol, reaction energy -10.3 ± 0.4 kcal/mol
- C=C(C)[C@@H]1C[C@H]1C(=C)O: barrier 68.0 ± 0.4 kcal/mol, reaction energy +13.3 ± 0.4 kcal/mol  ([1,3] hydrogen shift)
- C=C(C)C1C/C1=C(\C)O: barrier 73.2 ± 0.4 kcal/mol, reaction energy +22.2 ± 0.4 kcal/mol  ([1,3] hydrogen shift)

* * *

Start: C=C1NC1(O)F.C=CONC
- CNO[C@@H](C)CC1=N[C@]1(O)F: barrier 24.2 ± 0.8 kcal/mol, reaction energy -37.9 ± 0.8 kcal/mol  (addition)
- CNO[C@@H](C)CC1=N[C@@]1(O)F: barrier 24.5 ± 0.8 kcal/mol, reaction energy -37.5 ± 0.8 kcal/mol  (addition)
- C=C1N(CCONC)C1(O)F: barrier 68.2 ± 0.8 kcal/mol, reaction energy -23.2 ± 0.8 kcal/mol  (addition)

* * *

Start: CC(C)(C)O[N+](=O)/C=C/C(F)(F)F
- C#CC(F)(F)F.CC(C)(C)ON=[OH+]: barrier 59.9 ± 0.9 kcal/mol, reaction energy +38.5 ± 0.9 kcal/mol
- CC(C)(C)O[N+](O)=C=CC(F)(F)F: barrier 78.9 ± 0.9 kcal/mol, reaction energy +25.4 ± 0.9 kcal/mol  ([1,3] hydrogen shift)

* * *

Start: CC(C)(C)[C@@H]1C[C@H]1[SiH3]
- CC(C)(C)/C=C/C[SiH3]: barrier 68.0 ± 2.1 kcal/mol, reaction energy -6.2 ± 0.6 kcal/mol
- C=C(C[SiH3])C(C)(C)C: barrier 68.6 ± 2.1 kcal/mol, reaction energy -4.9 ± 0.6 kcal/mol
- C=CC([SiH3])C(C)(C)C: barrier 91.2 ± 2.2 kcal/mol, reaction energy -2.2 ± 0.6 kcal/mol

* * *

Start: C=C[C@@H]1C[C@@H]1SC
- C=CC/C=C/SC: barrier 61.0 ± 2.1 kcal/mol, reaction energy -6.0 ± 0.5 kcal/mol